Easiest reactions found, calculated (gas phase, no zero-point energy; products apart)

product, reaction energy, barrier (kcal/mol)

Reactions of O=C1OCC1(F)C#CCl
C=C(F)C#CCl.O=C=O	-23 ± 1	43 ± 1
C=O.O=C=C(F)C#CCl	+43 ± 1	58 ± 1
O=C1OCC1=C=C(F)Cl	-4 ± 1	68 ± 1
FC1=C=C(Cl)OC12CO2	+43 ± 1	83 ± 1
Reactions of CNC(=C=O)NC=O
C=[NH+]/C(=C/[O-])NC=O	+1 ± 1	29 ± 1
CNC(=C=O)/N=C/O	+9 ± 1	48 ± 1
Reactions of F[C@]12CC[C@H]1CN2
C=CCCC(=N)F	-23 ± 1	36 ± 2
CCC1CN=C1F	-11 ± 1	92 ± 1